Computed reactions, easiest found (gas phase, electronic energies; reactants and products apart; closed-shell steps only; machine-learned potential)

# C=CC(F)C(=S)NO
* C[C@H]1[C@@H](F)C(=S)N1O, activation energy 223 ± 2 kJ/mol, reaction energy 23 ± 2 kJ/mol
* C[C@H]1ONC(=S)[C@H]1F, activation energy 249 ± 2 kJ/mol, reaction energy -23 ± 2 kJ/mol
* C[C@H]1S/C(=N\O)[C@H]1F, activation energy 256 ± 9 kJ/mol, reaction energy -9 ± 2 kJ/mol
* C=C/C(F)=C(\S)NO, activation energy 260 ± 2 kJ/mol, reaction energy 62 ± 2 kJ/mol
* ON1CCC(F)C1=S, activation energy 265 ± 9 kJ/mol, reaction energy -67 ± 2 kJ/mol
* O/N=C1\SCCC1F, activation energy 267 ± 9 kJ/mol, reaction energy -77 ± 2 kJ/mol
* C=CCF.ON=C=S, activation energy 386 ± 2 kJ/mol, reaction energy 129 ± 2 kJ/mol

---

# CC(C)=C/C(=C\O)C(C)C
* CC(C)/C=C(\C=O)C(C)C, activation energy 130 ± 2 kJ/mol, reaction energy -18 ± 2 kJ/mol

---

# C=C(C(C)F)N(C)N=C=N
* C=NC(=C)C(C)F.N#CN, activation energy 154 ± 3 kJ/mol, reaction energy -58 ± 3 kJ/mol
* C=CC(=C)N(C)N=C=N.F, activation energy 246 ± 3 kJ/mol, reaction energy 61 ± 3 kJ/mol
* C=C(C(C)F)[NH+](C)N=C=[N-], activation energy 257 ± 3 kJ/mol, reaction energy 68 ± 3 kJ/mol

---

# CC/C(F)=N/CCON
* C=NC(N)(F)CC.C=O, activation energy 221 ± 3 kJ/mol, reaction energy -77 ± 3 kJ/mol
* CCC1(F)NCCON1, activation energy 228 ± 3 kJ/mol, reaction energy -45 ± 3 kJ/mol
* CC/C(F)=N/CC=O.N, activation energy 309 ± 3 kJ/mol, reaction energy -133 ± 3 kJ/mol
* C=CON.CCC(=N)F, activation energy 324 ± 3 kJ/mol, reaction energy 66 ± 3 kJ/mol

---

# CC=C=C=CCl.CSc1ccco1
* CC=C=C1[C@H](Cl)[C@H]2C=C[C@]1(SC)O2, activation energy 93 ± 4 kJ/mol, reaction energy -92 ± 4 kJ/mol

---

# O=C/C=C(/F)OC(=O)F
* O=C(F)/C=C\OC(=O)F, activation energy 42 ± 3 kJ/mol, reaction energy -72 ± 3 kJ/mol
* O=C=CC(=O)F.O=CF, activation energy 166 ± 3 kJ/mol, reaction energy -17 ± 3 kJ/mol
* O=C(F)OC(F)=C=CO, activation energy 280 ± 3 kJ/mol, reaction energy 107 ± 3 kJ/mol

---

# O=C1C2=CCN=C1O2
* C=CC(=O)C(=O)C#N, activation energy 36 ± 9 kJ/mol, reaction energy -433 ± 4 kJ/mol
* O=C=C=CCN=C=O, activation energy 57 ± 3 kJ/mol, reaction energy -397 ± 4 kJ/mol

---

# CCO[C@]1(C)S[C@H]1C
* CCOC(C)(C)C=S, activation energy 211 ± 2 kJ/mol, reaction energy 22 ± 2 kJ/mol
* CCSC(C)C(C)=O, activation energy 249 ± 3 kJ/mol, reaction energy -67 ± 2 kJ/mol
* C=CC(C)(S)OCC, activation energy 263 ± 2 kJ/mol, reaction energy 29 ± 2 kJ/mol
* CCOC(C)C(C)=S, activation energy 267 ± 2 kJ/mol, reaction energy 17 ± 2 kJ/mol
* C=C1SC1C.CCO, activation energy 329 ± 2 kJ/mol, reaction energy 117 ± 2 kJ/mol
* CC1=C(C)S1.CCO, activation energy 334 ± 2 kJ/mol, reaction energy 184 ± 2 kJ/mol